[1,3] hydrogen shift: 10 computed examples (electronic energies, gas phase; closed-shell steps only; machine-learned potential, ±0.6 kcal/mol)

reaction energy, barrier in kcal/mol
C=C=C(O)NCN>>C=CC(=O)NCN  -41.0  28.1
O=CC(S)=C=CS>>O=C/C(S)=C\C=S  -15.2  44.5
CC=C=C=C1NOCO1>>CC=C=CC1=NOCO1  -28.6  48.5
C[C@]12C[C@H]1C(=S)N2>>C[C@]12C[C@H]1C(S)=N2  15.5  50.9
[SiH3]/C=C1/NC[SiH2]C1Br>>[SiH3]CC1=NC[SiH2]C1Br  -4.7  59.6
OC1=CCN=CC1>>O=C1CC=NCC1  -7.7  61.9
CCC1CC(O)=CS1>>CCC1CC(=O)CS1  -10.9  62.2
C#C/C(CC)=N\C#CC>>C#C/C(=C/C)NC#CC  6.7  71.6
CNC(C)CC(C)=O>>CNC(C)/C=C(/C)O  6.3  73.0
O=C(OC(F)Cl)C1COC1>>OC(OC(F)Cl)=C1COC1  27.3  79.0